Computed activation energies (electronic energies, gas phase)

reactant: CC1(C)NSPC12CN2
product: CC1(C)[NH2+]P([S-])C12CN2
barrier: 41 ± 1 kcal/mol

reactant: CC1(C)NSPC12CN2
product: C=C1NPSNC1(C)C
barrier: 61 ± 2 kcal/mol

reactant: CC1(C)NSPC12CN2
product: C/N=C1\PSNC1(C)C
barrier: 67 ± 1 kcal/mol

reactant: CC1(C)NSPC12CN2
product: C=NC1PSNC1(C)C
barrier: 70 ± 1 kcal/mol

reactant: CC1(C)NSPC12CN2
product: C/N=C1/PSNC1(C)C
barrier: 71 ± 1 kcal/mol

reactant: CC1(C)NSPC12CN2
product: CC1(C)NSP2NC21C
barrier: 72 ± 2 kcal/mol